Calculated reactions (gas phase, electronic energies; from a machine-learned potential, ±0.6 kcal/mol)

reaction, barrier (kcal/mol)
ON1CC2=COC1C2>>C=C(C=O)C/C=N/O,4.5